Computed reactions and their energies (gas phase, no zero-point energy; reactants and products apart; closed-shell steps only)

{"reactant": "CC1=C(Cl)PN1.SCC1=CS1", "reactions_kj_mol": [{"product": "C[C@]1([C@H]2S[C@@H]2CS)NP=C1Cl", "reaction_energy": -254, "error": 3, "type": "addition"}, {"product": "CC12N=[PH]1C2(Cl)C1SC1CS", "reaction_energy": -262, "error": 3}]}

---

{"reactant": "C=C1N=C=CCC1C", "reactions_kj_mol": [{"product": "C=C1[C@@H](C#N)C[C@H]1C", "reaction_energy": -144, "error": 2, "type": "[1,3] shift of a group"}, {"product": "C=C1N[C][C@H]2C[C@@]12C", "reaction_energy": -8, "error": 2}, {"product": "C[C@H]1C[C@@H]2[C]N=C1C2", "reaction_energy": 145, "error": 2, "type": "ring closure (ring of 5)"}, {"product": "C[C@H]1C=CC2=N[C@]21C", "reaction_energy": 28, "error": 2}, {"product": "C[C@H]1C=CC2=N[C@@]21C", "reaction_energy": 31, "error": 2}, {"product": "CC1=NC#CCC1C", "reaction_energy": 90, "error": 2, "type": "[1,5] hydrogen shift"}]}

---

{"reactant": "[BH3-]/[O+]=C(\\C)CC=C", "reactions_kj_mol": [{"product": "BOC(=C)CC=C.[H][H]", "reaction_energy": 8, "error": 2, "type": "loss of hydrogen"}, {"product": "[BH3-][O+]1C(=C)CC1C", "reaction_energy": 70, "error": 2}]}

---

{"reactant": "O[C@]1(Cl)OCCN2C[C@@]21Cl", "reactions_kj_mol": [{"product": "Cl.O=C1OCCN2CC12Cl", "reaction_energy": -5, "error": 3, "type": "loss of hydrogen chloride"}, {"product": "O=C(Cl)C1(Cl)CN1CCO", "reaction_energy": 13, "error": 3}, {"product": "OC1(Cl)OCCN=C1CCl", "reaction_energy": -83, "error": 3}, {"product": "O=C(O)C1(Cl)CN1CCCl", "reaction_energy": -61, "error": 3}, {"product": "C=CN1CC1(Cl)C(O)(O)Cl", "reaction_energy": 24, "error": 3}]}

---

{"reactant": "CC(N)C=C1CCC1", "reactions_kj_mol": [{"product": "CC([NH3+])[C-]=C1CCC1", "reaction_energy": 290, "error": 2, "type": "[1,3] hydrogen shift"}, {"product": "C[C@H](N)[C@H]1[C@H]2CC[C@H]21", "reaction_energy": 38, "error": 2}]}

---

{"reactant": "C=N/C(C)=C/O.ClC12CN1NS2", "reactions_kj_mol": [{"product": "C/C1=N/CSNN2C[C@]2(Cl)[C@@H]1O", "reaction_energy": -180, "error": 4}]}

---

{"reactant": "B/C(=C/C)C(F)(P)CF", "reactions_kj_mol": [{"product": "B/C(=C/C)C(=P)CF.F", "reaction_energy": 29, "error": 3, "type": "loss of hydrogen fluoride"}, {"product": "BC(=C/C)/C(P)=C\\F.F", "reaction_energy": 29, "error": 3, "type": "loss of hydrogen fluoride"}, {"product": "B/C(=C(/P)CF)C(C)F", "reaction_energy": -7, "error": 3, "type": "[1,3] shift of a group"}]}

---

{"reactant": "CC(C)=C=CCCO", "reactions_kj_mol": [{"product": "C=CC=C(C)C.C=O", "reaction_energy": 26, "error": 1, "type": "loss of formaldehyde"}, {"product": "CC(C)C1=CCCO1", "reaction_energy": -99, "error": 1}, {"product": "CC(C)=C1CCCO1", "reaction_energy": -102, "error": 1}, {"product": "C=CC=C=C(C)C.O", "reaction_energy": 39, "error": 1, "type": "loss of water"}, {"product": "CC(C)=CC1CCO1", "reaction_energy": -3, "error": 1}]}